Computed activation energies (electronic energies, gas phase; relative to separate molecules; closed-shell steps only; from a machine-learned potential, ±3 kJ/mol)

C=N[C:2]1(CN)[BH2-:1][S+:4](C)[NH:3]1 → C=N/[C:2](CN)=[NH+:3]/[BH2-:1][S:4]C (rearrangement): broken B1–C2, N3–S4; formed B1–N3; barrier 158 kJ/mol

C[S+]1[BH2-][C:1](N=[CH2:4])([CH2:2][NH2:3])N1 → C[S+]1[BH2-]/[C:1](=N/[CH3:4])N1.[CH2:2]=[NH:3] (fragmentation): broken C1–C2, N3–H5; formed C4–H5; barrier 224 kJ/mol

C=NC1(CN)[BH2-][S+:2]([CH3:3])[NH:1]1 → C=NC([BH2-][S+:2]=[CH2:3])(CN)[NH2:1] (rearrangement): broken N1–S2, C3–H4; formed N1–H4; barrier 229 kJ/mol

---

CCN(C)O[C:1](N)(C=[NH:2])[CH2:3][OH:4] → CCN(C)O/[C:1](N)=C/[NH2:2].[CH2:3]=[O:4] (loss of formaldehyde): broken C1–C3, O4–H5; formed N2–H5; barrier 165 kJ/mol

CC[N:1]([CH3:2])[O:3]C(N)(C=N)CO → CC[N:1]=[CH2:2].N=CC(N)(CO)[OH:3] (fragmentation): broken N1–O3, C2–H4; formed O3–H4; barrier 241 kJ/mol

C[CH2:1][N:2](C)[O:3]C(N)(C=N)CO → C/[CH:1]=[N:2]/C.N=CC(N)(CO)[OH:3] (fragmentation): broken C1–H4, N2–O3; formed O3–H4; barrier 253 kJ/mol

---

CC(F)[C:3](Cl)=[CH2:2].NC1(O)C[NH:1]C1 → C[C@H](F)[C@:3](Cl)([N:1]1CC(N)(O)C1)[CH3:2] (addition): broken N1–H4; formed N1–C3, H4–C2; barrier 204 kJ/mol

CC(F)[C:3](Cl)=[CH2:2].NC1([OH:1])CNC1 → C[C@H](F)[C@H:3](Cl)[CH2:2][O:1]C1(N)CNC1 (addition): broken O1–H4; formed O1–C2, H4–C3; barrier 254 kJ/mol

---

C[C@H]1[C@@]2(CCON[CH2:3]2)[BH2-:1][OH+:2]1 → C[C@@H]([C@]1([BH3-:1])CCO[NH+]=[CH:3]1)[OH:2] (rearrangement): broken B1–O2, C3–H4; formed B1–H4; barrier 99 kJ/mol

---

C/C(Br)=[CH:3]\[O+:2](C)[BH-:1]1CCC1C#N → CC(Br)=[CH2:3].C[O:2][B:1]1CCC1C#N (fragmentation): broken B1–H4, O2–C3; formed H4–C3; barrier 212 kJ/mol

---

NO[CH:1]=C(CCO)[CH2:2][CH2:3][OH:4] → NO[CH2:1]C(CCO)=[CH2:2].[CH2:3]=[O:4] (loss of formaldehyde): broken C2–C3, O4–H5; formed C1–H5; barrier 204 kJ/mol

OCCC(CCO)=[CH:3][O:2][NH2:1] → OCCC(CCO)=[C:3]=[O:2].[NH3:1] (loss of ammonia): broken N1–O2, C3–H4; formed N1–H4; barrier 313 kJ/mol